Computed reactions and barriers (gas phase, electronic energies; reactants and products apart; closed-shell steps only; machine-learned potential)

CC(O)CC=C([NH2:1])[NH2:2]>>CC(O)C/C=C(/[NH3+:1])[NH-:2]
broken N2–H3; formed N1–H3
ΔE 46.0 ± 0.6 kcal/mol, Ea = 57.3 ± 0.6 kcal/mol

C[CH:1]([OH:2])[CH2:3]C=[C:4](N)N>>C[CH:1]=[O:2].N[CH:4](N)C=[CH2:3]
broken C1–C3, O2–H5; formed C4–H5
ΔE 27.1 ± 0.6 kcal/mol, Ea = 58.7 ± 0.6 kcal/mol

CC(O)C[CH:1]=C(N)[NH2:2]>>CC(O)C[CH2:1]C(N)=[NH:2]
broken N2–H3; formed C1–H3
ΔE -4.5 ± 0.6 kcal/mol, Ea = 60.4 ± 0.6 kcal/mol

NC(N)=CC[CH:2]([CH3:1])[OH:3]>>NC(N)=CC[CH:2]=[CH2:1].[OH2:3]
broken C1–H4, C2–O3; formed O3–H4
ΔE 18.4 ± 0.6 kcal/mol, Ea = 72.9 ± 0.6 kcal/mol

N[C:4](N)=C[CH2:3][CH:2](O)[CH3:1]>>N[CH:4](N)C=[CH2:3].O[CH:2]=[CH2:1]
broken C1–H5, C2–C3; formed C4–H5
ΔE 36.3 ± 0.6 kcal/mol, Ea = 74.2 ± 0.6 kcal/mol

C[CH:1]([OH:2])[CH2:3]C=C(N)N>>C/[CH:1]=[CH:3]\C=C(N)N.[OH2:2]
broken C1–O2, C3–H4; formed O2–H4
ΔE 12.0 ± 0.6 kcal/mol, Ea = 75.3 ± 0.6 kcal/mol

* * *

C=C[C:4](C)=[CH2:3].N#CCC[C:1](=O)[Cl:2]>>C=C[C:4](C)([Cl:2])[CH2:3][C:1](=O)CCC#N
broken C1–Cl2; formed C1–C3, Cl2–C4
ΔE -15.3 ± 0.8 kcal/mol, Ea = 31.4 ± 0.9 kcal/mol

CC(C=[CH2:4])=[CH2:3].O=C(Cl)CC[C:1]#[N:2]>>CC1=C[CH2:4][N:2]=[C:1](CCC(=O)Cl)[CH2:3]1
formed C1–C3, N2–C4
ΔE -26.3 ± 0.8 kcal/mol, Ea = 32.0 ± 0.8 kcal/mol

C=C(C)[CH:3]=[CH2:4].N#CC[CH2:1]C(Cl)=[O:2]>>C=C(C)[CH:3]([O:2]/C(Cl)=[CH:1]\CC#N)[CH3:4]
broken C1–H5; formed O2–C3, H5–C4
ΔE 4.4 ± 0.8 kcal/mol, Ea = 37.9 ± 0.8 kcal/mol

C=C(C)[CH:3]=[CH2:4].N#CC[CH2:1]C(Cl)=[O:2]>>C=C(C)[CH2:3][CH2:4][O:2]/C(Cl)=[CH:1]\CC#N
broken C1–H5; formed O2–C4, H5–C3
ΔE 6.7 ± 0.8 kcal/mol, Ea = 45.3 ± 0.8 kcal/mol

C=C[C:3](C)=[CH2:2].N#CC[CH2:1]C(=O)Cl>>C=C[C@@H:3](C)[CH2:2][C@@H:1](CC#N)C(=O)Cl
broken C1–H4; formed C1–C2, H4–C3
ΔE -19.7 ± 0.8 kcal/mol, Ea = 70.4 ± 0.9 kcal/mol

* * *

C=C[C:1](C)(C(C)=[CH2:3])[Br:2]>>C=C/[C:1](C)=C(/C)[CH2:3][Br:2]
broken C1–Br2; formed Br2–C3
ΔE -3.3 ± 0.6 kcal/mol, Ea = 37.8 ± 2.1 kcal/mol

CC([C:3](C)([CH:2]=[CH2:1])[Br:4])=[CH2:5]>>CC1=[C:3](C)[CH:2]([Br:4])[CH2:1][CH2:5]1
broken C3–Br4; formed C1–C5, C2–Br4
ΔE -24.5 ± 0.6 kcal/mol, Ea = 44.6 ± 0.6 kcal/mol

C=C[C:1](C(=C)C)([CH3:2])[Br:3]>>C=C[C:1](C(=C)C)=[CH2:2].[BrH:3]
broken C1–Br3, C2–H4; formed Br3–H4
ΔE 17.3 ± 0.6 kcal/mol, Ea = 45.8 ± 0.6 kcal/mol

CC(Br)(C(=[CH2:3])[CH3:4])[CH:2]=[CH2:1]>>CC1(Br)C(=[CH2:4])[CH2:3][CH2:1][CH2:2]1
broken C4–H5; formed C1–C3, C2–H5
ΔE -18.8 ± 0.6 kcal/mol, Ea = 69.5 ± 2.1 kcal/mol

CC(Br)(C(=[CH2:3])[CH3:4])[CH:2]=[CH2:1]>>C[C@]1(Br)C(=[CH2:4])[CH2:3][C@H:2]1[CH3:1]
broken C4–H5; formed C1–H5, C2–C3
ΔE 1.1 ± 0.6 kcal/mol, Ea = 70.1 ± 2.1 kcal/mol

* * *

CSC1=C[CH:1](C)[CH2:2]1>>CSC(/C=[CH:1]/C)=[CH2:2]
broken C1–C2
ΔE -6.7 ± 0.5 kcal/mol, Ea = 34.3 ± 0.5 kcal/mol

CSC1=C[CH:1](C)[CH2:2]1>>CSC(/C=[CH:1]\C)=[CH2:2]
broken C1–C2
ΔE -5.4 ± 0.5 kcal/mol, Ea = 39.8 ± 0.5 kcal/mol